Calculated reactions, lowest barriers found (gas phase, electronic energies; products apart; ±3 kJ/mol)

**COC(=O)CC(Br)C(=O)O**
  CO[C@@]1(O)C[C@H](Br)C(=O)O1   barrier 185 kJ/mol; ΔE = 53 kJ/mol
  CO[C@@]1(O)C[C@@H](Br)C(=O)O1   barrier 188 kJ/mol; ΔE = 57 kJ/mol
  COC1(O)CC(Br)=C(O)O1   barrier 225 kJ/mol; ΔE = 146 kJ/mol
  Br.COC(=O)/C=C/C(=O)O   barrier 250 kJ/mol; ΔE = 76 kJ/mol  (loss of hydrogen bromide)
  CO/C(O)=C/C(Br)C(=O)O   barrier 308 kJ/mol; ΔE = 94 kJ/mol  ([1,3] hydrogen shift)
  CO/C(O)=C\C(Br)C(=O)O   barrier 310 kJ/mol; ΔE = 113 kJ/mol  ([1,3] hydrogen shift)
  COC(=O)CC(Br)=C(O)O   barrier 313 kJ/mol; ΔE = 89 kJ/mol  ([1,3] hydrogen shift)
  COC(=O)CCBr.O=C=O   barrier 332 kJ/mol; ΔE = -28 kJ/mol  (loss of carbon dioxide)